Loss of propene, calculated barrier (gas phase, electronic energies; closed-shell steps only)

(barrier; eV)
- CC(C)N=C=C=C=N → C=CC.N#CC=C=N: 1.75 ± 0.02
- CC(C)C(=O)N=O → C=CC.O=C=NO: 1.95 ± 0.09
- CC(C)OC(=N)O → C=CC.NC(=O)O: 2.03 ± 0.02
- C=C(OC(C)C)C(C)N → C=CC.CC(=O)C(C)N: 2.07 ± 0.03
- CNC(=O)SC(C)C → C=CC.CNC(O)=S: 2.19 ± 0.02
- BC(=C=CC)C(C)C → BC#CCC.C=CC: 2.47 ± 0.02
- C/C=C/CC(C)C → C=CC.C=CCC: 2.70 ± 0.01
- C=CCC(F)(CF)C(C)=O → C=CC.CC(=O)/C(F)=C/F: 2.83 ± 0.03
- CC(C)[C@]1(Cl)N=CC[C@@H]1C → C=CC.CC1CCN=C1Cl: 2.84 ± 0.03
- CC(C)OC(=N)O → C=CC.N=C(O)O: 2.86 ± 0.02
- CC(C)N=C=C=C=N → C=CC.N=C=C=C=N: 2.89 ± 0.02
- CCC/C=C(\C)[SiH](F)Cl → C=C(C)[SiH](F)Cl.C=CC: 3.33 ± 0.09